Computed reactions, easiest found (electronic energies, gas phase; products apart; from a machine-learned potential, ±0.016 eV)

reaction, barrier, reaction energy (eV)
N/C(Br)=C\O>>Br.N=C=CO  2.18  +1.51
N/C(Br)=C\O>>N=C(Br)CO  2.77  -0.20
N/C(Br)=C\O>>NC(Br)C=O  3.18  -0.36
N/C(Br)=C\O>>N=C(Br)C=O.[H][H]  3.23  +1.11